Computed reactions, easiest found (gas phase, electronic energies; products apart, ions in contact; closed-shell steps only; from a machine-learned potential)

From C=C(Br)C/C=C/C(N)Br

| product | barrier (kcal/mol) | reaction energy (kcal/mol) |
|---|---|---|
| C=C(Br)C/C=C/C=[NH2+].[Br-] | 19.5 ± 0.6 | 6.2 ± 0.6 |
| C[C@]1(Br)C[C@@H]1/C=C(\N)Br | 58.6 ± 0.6 | 5.2 ± 0.6 |
| Br.C=C=C/C=C/C(N)Br | 70.6 ± 0.6 | 32.0 ± 0.7 |
| Br.C#CC/C=C/C(N)Br | 71.0 ± 0.6 | 32.4 ± 0.7 |
| C#CC(N)Br.C=C(C)Br | 74.6 ± 0.7 | 40.1 ± 0.6 |
| C=C(Br)CC[C@H]1N[C@@H]1Br | 83.8 ± 0.6 | 15.9 ± 0.6 |


From COC1(C(C)C)OCCS1

| product | barrier (kcal/mol) | reaction energy (kcal/mol) |
|---|---|---|
| C1CS1.COC(=O)C(C)C | 64.5 ± 0.7 | 5.8 ± 0.7 |
| CC(C)=C1OCCS1.CO | 66.1 ± 0.7 | 20.0 ± 0.7 |
| CSCCOC(=O)C(C)C | 71.7 ± 0.7 | -16.2 ± 0.7 |
| C=COC(S)(OC)C(C)C | 81.9 ± 2.1 | 19.8 ± 0.7 |
| C=O.CC(C)[C]SCCO | 108.0 ± 0.7 | 75.9 ± 0.7 |


From Nc1ccc(CO)[nH]1

| product | barrier (kcal/mol) | reaction energy (kcal/mol) |
|---|---|---|
| C=C1C=CC(N)=N1.O | 50.8 ± 0.6 | 10.0 ± 0.6 |
| NC1C=CC(CO)=N1 | 51.8 ± 0.6 | 12.7 ± 0.6 |
| [NH3+][c-]1ccc(CO)n1 | 53.5 ± 0.6 | 36.2 ± 0.6 |
| NC1=CCC2(CO2)N1 | 65.5 ± 0.6 | 27.1 ± 0.6 |
| C=O.Nc1ccc[nH]1 | 68.1 ± 0.6 | 21.6 ± 0.6 |
| N=C1CC=C(CO)N1 | 76.5 ± 0.6 | 8.0 ± 0.6 |
| [NH-]C1=CC=C(CO)[NH2+]1 | 77.3 ± 0.6 | 46.9 ± 0.6 |
| N=C1C=CC(CO)N1 | 92.5 ± 0.6 | 8.3 ± 0.6 |


From N=C1N=CC(CF)O1

| product | barrier (kcal/mol) | reaction energy (kcal/mol) |
|---|---|---|
| N=C=NCC(=O)CF | 55.8 ± 0.6 | 7.2 ± 0.6 |
| N=C=NC(C=O)CF | 58.9 ± 0.6 | 10.3 ± 0.6 |
| C=C1C=NC(=N)O1.F | 64.8 ± 0.6 | 4.0 ± 0.6 |
| N#C/N=C\C(O)CF | 66.5 ± 0.6 | 12.7 ± 0.6 |
| NC(=O)/N=C\C=C\F | 72.4 ± 0.6 | -8.1 ± 0.6 |
| NC(=O)/N=C\C=C/F | 78.4 ± 0.6 | -7.9 ± 0.6 |